Calculated reactions, lowest barriers found (gas phase, electronic energies; reactants and products apart; closed-shell steps only; machine-learned potential)

reaction, barrier, reaction energy (kJ/mol)
COCC1CC=CC(=O)C1>>COCC1C=C(O)C=CC1,292 ± 2,+55 ± 2
COCC1CC=CC(=O)C1>>C=CC=C=O.C=CCOC,312 ± 2,+223 ± 2
COCC1CC=CC(=O)C1>>COCC1C=CC=C(O)C1,368 ± 2,+49 ± 2
COCC1CC=CC(=O)C1>>C=CCC(C=C=O)COC,369 ± 2,+128 ± 2
COCC1CC=CC(=O)C1>>C=C(C/C=C\C=O)COC,370 ± 2,+116 ± 2
COCC1CC=CC(=O)C1>>COC[C@@H]1CC[C@@H]2C(=O)[C@H]12,389 ± 9,+125 ± 2
COCC1CC=CC(=O)C1>>COCC(C)/C=C\C=C=O,453 ± 2,+108 ± 2
CC#C/C=C1\N=CCO1>>CC#CC=C=NCC=O,251 ± 3,+84 ± 3
CC#C/C=C1\N=CCO1>>CC#CC=C=N/C=C\O,327 ± 3,+85 ± 3
CC#C/C=C1\N=CCO1>>CC#C/C=C1\N[C]CO1,331 ± 3,+122 ± 3
CC#C/C=C1\N=CCO1>>CC#C[C@@H]1[C@H]2OC=CN12,388 ± 3,+117 ± 3
C=CC1=NC1C.Cc1cncs1>>C=C[C@@]12[C@@H](C)N1[C@@H]1N=C[C@@]2(C)S1,107 ± 4,-18 ± 4
C=CC1=NC1C.Cc1cncs1>>C=C1SC=N[C@@H]1[C@@H](C)C1=N[C@@H]1C,154 ± 4,-28 ± 4
C=CC1=NC1C.Cc1cncs1>>C=C1SC=N[C@@H]1CCC1=N[C@@H]1C,154 ± 4,-32 ± 4
C=CC1=NC1C.Cc1cncs1>>Cc1scnc1C/C=C1\NC1C,168 ± 4,-85 ± 4
C=CC1=NC1C.Cc1cncs1>>C=C=C1[C@@H](C)N1[C@@H]1NC=C(C)S1,214 ± 4,+93 ± 4